Isomers by computed energy, kcal/mol (electronic energies, gas phase; best shapes found; from a machine-learned potential, ±0.7 kcal/mol)

isomer,energy
C=CC(OC(=O)CCC(C)=O)S(C)=O,0
CSOC/C=C/OC(=O)CCC(C)=O,3
CC(=O)C/C=C1/OC(C)C(S(C)=O)O1,13

---

isomer,energy
C1=CC[SiH2]C1,0
C1=C[SiH2]CC1,1
C=C/C=C\[SiH3],23
[SiH3]C1C=CC1,34
C/C=C\C=[SiH2],38
[SiH2]=CC1CC1,50

---

isomer,energy
CN(O)C(N)=O,0
CN(O)C(=N)O,16
CO/C(N)=N/O,17
C[NH+](O)C(=N)[O-],20

---

isomer,energy
CCC1=C(N)CC[SiH](C)N1,0
CCC(=N)[C@@H]1CC[Si@H](C)N1,0
CCC(=N)C(=N)CC[SiH2]C,30

---

isomer,energy
C=CC(OC(=O)CC(C)=O)B(O)O,0
OB(O)O[C@]1(C[C@@H]2CO2)CC=CO1,6
C=CC(OC(=O)CCC=O)B(O)O,7
C=CC(OC(=O)/C=C/CO)B(O)O,17
O=C(C[C@@H]1CO1)O[C@@H]1CCOB1O,25
C=C[C@@H](OC(=O)C[C@@H]1CO1)B(O)O,31

---

isomer,energy
CC(=O)CCC(=O)N(C)C,0
CC(=O)OC/C=C/N(C)C,19
C=CC(OC(C)=O)N(C)C,22
CN(C)[C@@H]1C=C[C@@](C)(O)O1,25